Calculated reaction energies (electronic energies, gas phase; reactants and products apart; closed-shell steps only; from a machine-learned potential, ±0.6 kcal/mol)

Reactions of CCn1[nH]cnc1=O

| product | reaction energy (kcal/mol) |
|---|---|
| CC/N=N/CN=C=O | 16 |
| CC[NH+]1N=CN=C1[O-] | 12 |
| CCN1O/C1=N/C=N | 62 |
| C/C=N/NCN=C=O | 17 |
| C/C=[NH+]\C([O-])=N/C=N | 13 |
| CCn1ncnc1O | -10 |

---

Reactions of C/C=C(/F)CSC1=C(C)C1O

| product | reaction energy (kcal/mol) |
|---|---|
| C=C(F)[C@H](C)[C@]1(C)C(=S)[C@@H]1O | -8 |

---

Reactions of C#CC(=C=C=C=O)NO

| product | reaction energy (kcal/mol) |
|---|---|
| C#C/C(=[NH+]/[O-])C1=CC1=O | -6 |
| C#CC(=N)C#CC(=O)O | -62 |
| O=C1C#CC(NO)=C=C1 | 29 |
| ONC1=C=COC2=C=C12 | 60 |

---

Reactions of C#CC1=CON1.CC1BO1

| product | reaction energy (kcal/mol) |
|---|---|
| C#C[C@]12NO[C@H]1OB[C@H]2C | -65 |
| CC1OB1C=C=C1CON1 | -34 |

---

Reactions of N[C@H]1CCC[C@H]1N

| product | reaction energy (kcal/mol) |
|---|---|
| N.NC1C=CCC1 | 15 |
| CCCC(N)C=N | 10 |
| N=CCCCCN | 13 |

---

Reactions of C/C=C\SP.C=Cn1nccn1

| product | reaction energy (kcal/mol) |
|---|---|
| C=C[C@H](SP)[C@@H](C)n1nccn1 | -24 |
| C=CC(CCn1nccn1)SP | -23 |

---

Reactions of c1csc(C2COOC2)c1

| product | reaction energy (kcal/mol) |
|---|---|
| C=O.O=CCc1cccs1 | -36 |
| C1=C[C@]2(SC1)[C@H]1COO[C@H]12 | 32 |
| C=C(COO)c1cccs1 | 10 |

---

Reactions of FC#CC(F)[SiH3]

| product | reaction energy (kcal/mol) |
|---|---|
| F[C]/C([SiH3])=C\F | 15 |
| FC#CC[SiH2]F | -61 |
| F/C=C1/[SiH2]C1F | -15 |
| F/C=C1\[SiH2]C1F | -15 |
| FC1=CC(F)[SiH2]1 | -38 |
| FC(F)=C=C[SiH3] | -21 |

---

Reactions of CCSC(C)(O)S

| product | reaction energy (kcal/mol) |
|---|---|
| CCSC(C)=O.S | -2 |
| CCSC(C)=S.O | 1 |
| CC(O)=S.CCS | 5 |
| CC(=O)S.CCS | 3 |
| C=C(O)SCC.S | 19 |
| C=C(S)SCC.O | 14 |

---

Reactions of CCC(C)(N)C(=S)CO

| product | reaction energy (kcal/mol) |
|---|---|
| CC[C@](C)(N)[C@@]1(S)CO1 | 15 |
| CC[C@]1(C)N[C@]1(S)CO | 13 |
| C=C(CC)C(=S)CO.N | 16 |
| C=O.CCC(C)(N)C=S | 25 |
| CC.CC(=N)C(=S)CO | 16 |
| CCC1(C)NC1=S.CO | 38 |

---

Reactions of C[C+](C)CC1CO1

| product | reaction energy (kcal/mol) |
|---|---|
| CC1(C)CC=[O+]C1 | -39 |
| CC(C)[C@H]1[C@H]2C[O+]12 | 16 |
| CC(C)CC1=[O+]C1 | 0 |

---

Reactions of C[C@H](CN)C[C@H]1CC[C@@H](O)O1

| product | reaction energy (kcal/mol) |
|---|---|
| C[C@H](CN)C[C@H](O)CCC=O | 6 |
| CC(C)CN.OC1CC=CO1 | 23 |